[1,3] shift of a group, calculated (electronic energies, gas phase; closed-shell steps only)

(barrier; kcal/mol)
- CC#CC(OC)[SiH2]Cl → COC(C)=C=C[SiH2]Cl: 65 ± 1
- CC(C)(C#CF)CF → CC(F)=C=C(C)CF: 82 ± 2
- F/C(Cl)=C1\CC1(Cl)Br → FC(Cl)(Br)C1=C(Cl)C1: 55 ± 2
- CCC(C)=C=CC(C)C → C=C(C)/C(C)=C/C(C)C: 86 ± 2
- OC1(F)NC1=S → N=C1SC1(O)F: 14 ± 1
- CC(=C=S)C(=O)O → CC(=C=O)C(O)=S: 33 ± 1